Loss of ketene: 4 computed examples (gas phase, no zero-point energy; products apart; closed-shell steps only; machine-learned potential)

(barrier, reaction energy; kcal/mol)
- CC(=O)n1cccc1 → C1=CCN=C1.C=C=O: 73.5 ± 0.6, 49.5 ± 0.6
- CC(=O)OCC(O)(O)c1ccc(C#N)cc1 → C=C=O.N#Cc1ccc(C(O)(O)CO)cc1: 78.0 ± 1.1, 37.7 ± 1.1
- CC(=O)C(Cl)Br → C=C=O.ClCBr: 92.5 ± 0.5, 27.0 ± 0.4
- CC(=O)CCC(O)(O)N(C)C → C=C=O.CCC(O)(O)N(C)C: 96.0 ± 0.8, 29.2 ± 0.8